Hydrogen transfer between molecules, calculated (electronic energies, gas phase; relative to separate molecules; products in contact)

(barrier, reaction energy; kcal/mol)
C=CC=C=S.CCc1ncnn1OC>>C/C=C/C#[S+].C/C=C1\[N-]C=NN1OC  44.1 ± 2.2  38.7 ± 2.2
BCC(=O)CF.C/N=C(/S)N=N>>B/C=C(/[O-])CF.C/[NH+]=C(/S)N=N  16.1 ± 0.8  11.6 ± 0.8
C=C(Cl)CC=O.N=C(N)CCO>>C=C(Cl)/C=C/[O-].NC(=[NH2+])CCO  28.1 ± 0.8  27.9 ± 0.8
C/C(N)=C/OP.C/C=N\P(C)Br>>C/C(N)=C/O[PH-].C/C=[NH+]\P(C)Br  48.9 ± 2.2  33.8 ± 2.2
CC(=O)CN=S.CSC(=O)NN>>CC(=O)CN[S-].CSC(=O)N=[NH2+]  16.6 ± 2.2  -3.3 ± 2.2